Substituent effects on [R]C1CO1 with hydroxyborane, calculated (gas phase, electronic energies; relative to separate molecules; closed-shell steps only; lowest routes found; machine-learned potential, ±0.6 kcal/mol)

R = 2-hydroxyethyl: BO.OCCC1CO1 → BOCC(O)CCO

barrier, kcal/mol
BO.CS(=O)(=O)C1CO1 → BOCC(O)S(C)(=O)=O: 47
BO.Fc1ccc(C2CO2)cc1 → BOCC(O)c1ccc(F)cc1: 51
BO.C1CC1C1CO1 → BOCC(O)C1CC1: 52
BO.COc1ccc(C2CO2)cc1 → BOCC(O)c1ccc(OC)cc1: 53
BO.OCCC1CO1 → BOCC(O)CCO: 57